Calculated reactions, lowest barriers found (gas phase, electronic energies; relative to separate molecules; products apart, ions in contact; closed-shell steps only)

Reactions of C=CSC(C=C)C(C)C
  CC(C)/C=C/CCC=S   activation energy 97 ± 3 kJ/mol, energy change -14 ± 3 kJ/mol
  CC(C)/C=C\CCC=S   activation energy 140 ± 3 kJ/mol, energy change -9 ± 3 kJ/mol
  C/C=C/C(C)C.C=C=S   activation energy 186 ± 3 kJ/mol, energy change 83 ± 3 kJ/mol
  CC(C)[C@@H]1C=C[C@H](C)S1   activation energy 392 ± 3 kJ/mol, energy change -102 ± 3 kJ/mol
  C=C1CCSC1C(C)C   activation energy 426 ± 3 kJ/mol, energy change -90 ± 3 kJ/mol

Reactions of C=CCCO.CCNC(=N)N
  CCNC(=N)NC(C)CCO   activation energy 154 ± 3 kJ/mol, energy change -82 ± 3 kJ/mol
  CC/N=C(/N)NC(C)CCO   activation energy 171 ± 3 kJ/mol, energy change -64 ± 3 kJ/mol
  CC/N=C(/N)NCCCCO   activation energy 178 ± 3 kJ/mol, energy change -48 ± 3 kJ/mol
  CCN/C(N)=N/C(C)CCO   activation energy 211 ± 3 kJ/mol, energy change -85 ± 3 kJ/mol

Reactions of C=CC(O)S/C=C/CO
  O/C=C\CC(C=S)CO   activation energy 122 ± 3 kJ/mol, energy change -33 ± 3 kJ/mol
  O/C=C/CC(C=S)CO   activation energy 123 ± 3 kJ/mol, energy change -13 ± 3 kJ/mol
  C=CC=O.OC/C=C/S   activation energy 188 ± 3 kJ/mol, energy change 48 ± 3 kJ/mol
  C[C@@H]1O[C@H]1S/C=C/CO   activation energy 310 ± 3 kJ/mol, energy change 39 ± 3 kJ/mol
  C=C=CS/C=C/CO.O   activation energy 335 ± 3 kJ/mol, energy change 106 ± 3 kJ/mol

Reactions of C=CC(S/C=C/O)c1ccc(N)cc1
  Nc1ccc(/C=C\CC(O)C=S)cc1   activation energy 110 ± 4 kJ/mol, energy change -17 ± 4 kJ/mol
  Nc1ccc(/C=C/CC(O)C=S)cc1   activation energy 116 ± 4 kJ/mol, energy change -24 ± 4 kJ/mol
  C=CC=C1C=CC(=[NH2+])C=C1.O/C=C/[S-]   activation energy 183 ± 11 kJ/mol, energy change 156 ± 9 kJ/mol
  C=CC(SCC=O)c1ccc(N)cc1   activation energy 248 ± 4 kJ/mol, energy change -27 ± 4 kJ/mol
  C=CC(S/C=C/O)C1=CCC(=N)C=C1   activation energy 342 ± 4 kJ/mol, energy change 116 ± 4 kJ/mol

Reactions of C#C[C@@H]1N[C@@]1(C)Cl
  C#CC1N=C1C.Cl   activation energy 186 ± 2 kJ/mol, energy change 86 ± 2 kJ/mol
  C#CC/N=C(/C)Cl   activation energy 270 ± 2 kJ/mol, energy change -57 ± 2 kJ/mol

Reactions of C/C=C(\F)OC.NOC1C=C1F
  C=C[C@@](F)(OC)[C@@H]1[C@@H](F)[C@H]1ON   activation energy 130 ± 4 kJ/mol, energy change -198 ± 4 kJ/mol

Reactions of CCC(C)C(C)(C)CC
  C=CC(C)(C)CC.CC   activation energy 375 ± 8 kJ/mol, energy change 81 ± 2 kJ/mol
  C=C(C)CC.CCCC   activation energy 447 ± 2 kJ/mol, energy change 77 ± 2 kJ/mol

Reactions of C=CC(S/C=C\CN)P(C)C
  CP(C)/C=C\CC(C=S)CN   activation energy 126 ± 3 kJ/mol, energy change -9 ± 3 kJ/mol
  C/C=C/S/C=C\CN.C=PC   activation energy 188 ± 3 kJ/mol, energy change 122 ± 3 kJ/mol
  C=C=CP(C)C.NCCC=S   activation energy 243 ± 3 kJ/mol, energy change 132 ± 3 kJ/mol
  C=C[C@@H]1SC[C@H](CN)CP1C   activation energy 413 ± 3 kJ/mol, energy change -72 ± 3 kJ/mol